Calculated reactions (gas phase, electronic energies; machine-learned potential)

From C/C(=C\[C@H](C)S)[C@@H](C)O
1. C=C(/C=C/C)C(C)O.S; barrier 49.5 ± 0.6 kcal/mol  (loss of hydrogen sulfide)
2. C/C=C/C(C)=C(/C)O.S; barrier 63.3 ± 0.7 kcal/mol  (loss of hydrogen sulfide)
3. C[C@H]1O[C@]1(C)C[C@H](C)S; barrier 67.8 ± 0.6 kcal/mol
4. C=C/C(C)=C/C(C)S.O; barrier 69.5 ± 0.6 kcal/mol  (loss of water)
5. C=C(C)C(C)O.CC=S; barrier 77.3 ± 0.7 kcal/mol
6. C.C=C(/C=C/S)C(C)O; barrier 78.7 ± 2.1 kcal/mol  (loss of methane)
7. C/C=C\C(C)S.CC=O; barrier 86.8 ± 0.6 kcal/mol  (loss of acetaldehyde)